[1,3] hydrogen shift, calculated reaction energy and barrier (gas phase, electronic energies; reactants and products apart; closed-shell steps only)

(reaction energy, barrier; kJ/mol)
SC1=C2CC(C1)O2 → S=C1C[C@H]2C[C@@H]1O2: -273 ± 9, 60 ± 9
C=C1CC12CO2.SC#CCOCl → C=C1CC12CO2.S=C=CCOCl: -61 ± 4, 166 ± 4
CC(=C(S)S)N(C)C → C/C(=C(/[S-])[SH2+])N(C)C: 181 ± 2, 193 ± 2
CC(CC(P)=S)SN → CC(/C=C(\P)S)SN: 15 ± 2, 243 ± 2
CB/C(CC)=N\C → CB/C(=C/C)NC: -15 ± 2, 257 ± 2
CS(=O)(=O)C1CCCO1 → C=S(=O)(O)C1CCCO1: 200 ± 3, 267 ± 3
CC(=O)/C(=C\C#N)N(C)CO → C=C(O)/C(=C\C#N)N(C)CO: 42 ± 3, 304 ± 3
CCCSC(=O)C(C)N → CCCS/C(O)=C(/C)N: 67 ± 3, 306 ± 3
CC1(C#N)N=C1N → CC1(C#N)NC1=N: 34 ± 2, 336 ± 2
CSC/N=C1/CC1C → CSCNC1=CC1C: 59 ± 2, 375 ± 2